Lowest calculated barriers found (electronic energies, gas phase; relative to separate molecules; machine-learned potential, ±1.8 kJ/mol)

{"reactant": "C=CCC#N.F", "reactions_kj_mol": [{"product": "C=CCC(=N)F", "barrier": 195, "reaction_energy": -13, "type": "addition"}, {"product": "CC(F)CC#N", "barrier": 198, "reaction_energy": -70, "type": "addition"}, {"product": "N#CCCCF", "barrier": 214, "reaction_energy": -58, "type": "addition"}, {"product": "N=C1CC1CF", "barrier": 284, "reaction_energy": 108}]}